Isomers by computed energy, kJ/mol (gas phase, electronic energies; best shapes found; machine-learned potential, ±1.8 kJ/mol)

| isomer | energy |
|---|---|
| COC=C=C(C)C=O | 0 |
| CO/C=C1\OC=C1C | 70 |
| CC1=C(C2CO2)OC1 | 73 |

| isomer | energy |
|---|---|
| C=NC(C)(O)N=C | 0 |
| CC1=NCN(C)O1 | 53 |
| C=NO/C(C)=N\C | 105 |
| C=N/C(C)=[N+](/C)[O-] | 150 |
| C=NC1(C)ON1C | 169 |
| C=NC(=C)N(C)O | 172 |

| isomer | energy |
|---|---|
| N=COCCN | 0 |
| NC1COCN1 | 5 |
| CCNNC=O | 20 |
| C1COCNN1 | 91 |
| C=NNCCO | 107 |
| C=CNNCO | 114 |
| [CH]NNCCO | 257 |
| [CH-]1N[NH2+]CCO1 | 393 |

| isomer | energy |
|---|---|
| C=C[C@@]1(Cl)CCC[C@H]1C | 0 |
| C[C@@H]1[C@H]2CC[C@]1(Cl)[C@H]2C | 48 |
| C=CCCC/C(Cl)=C/C | 64 |